Calculated reactions and barriers (electronic energies, gas phase; relative to the pair in contact; closed-shell steps only; from a machine-learned potential)

C=[N+]([O-])[O-:3].CC(=O)/C=C/[CH:1]1CC[CH2:2]1 → C=[N+]([O-])[O:3][CH2:2]CC/[CH:1]=C/C=C(/C)[O-] (two become one): broken C1–C2; formed C2–O3; Ea = 2.85 ± 0.10 eV   ΔE = 0.18 ± 0.04 eV